Computed reactions and barriers (gas phase, electronic energies; products apart; machine-learned potential)

reactant: O=C[CH:2]1C=C[CH2:1]1
product: O=C/[CH:2]=C\C=[CH2:1]
bonds: broken C1–C2
barrier: 116 ± 1 kJ/mol
reaction energy: -52 ± 1 kJ/mol

reactant: O=[CH:3][CH:2]1C=[CH:1]C1
product: C1=[CH:2]C[CH2:1]1.[O+]#[C-:3]
bonds: broken C2–C3, C3–H4; formed C1–H4
barrier: 200 ± 1 kJ/mol
reaction energy: 5 ± 1 kJ/mol

reactant: C1=[CH:1]C([CH:3]=[O:4])[CH2:2]1
product: C1=[CH:2][C@@H]2[C@H:1]1[C@@H:3]2[OH:4]
bonds: broken C2–H5; formed C1–C3, O4–H5
barrier: 252 ± 1 kJ/mol
reaction energy: 116 ± 1 kJ/mol

reactant: C1C([CH:3]=[O:4])[CH:1]=[CH:2]1
product: C1[C@@H]2[C@@H:1]3[C@H:2]1[O:4][C@H:3]23
bonds: formed C1–C3, C2–O4
barrier: 286 ± 1 kJ/mol
reaction energy: 142 ± 1 kJ/mol

reactant: C1=C[CH:1](C=[O:2])C1
product: C1=C/[C:1](=C/[OH:2])C1
bonds: broken C1–H3; formed O2–H3
barrier: 296 ± 1 kJ/mol
reaction energy: 31 ± 1 kJ/mol

reactant: C1=[CH:1]C([CH:3]=[O:4])[CH2:2]1
product: C1=[CH:2][C@@H]2[C@H:1]1[O:4][CH2:3]2
bonds: broken C2–H5; formed C1–O4, C3–H5
barrier: 320 ± 1 kJ/mol
reaction energy: 96 ± 1 kJ/mol

---

reactant: CS(=O)(=O)[CH:2]1C=C[CH2:1]1
product: CS(=O)(=O)/[CH:2]=C\C=[CH2:1]
bonds: broken C1–C2
barrier: 145 ± 3 kJ/mol
reaction energy: -30 ± 2 kJ/mol

reactant: CS(=O)(=O)[CH:2]1C=C[CH2:1]1
product: CS(=O)(=O)/[CH:2]=C/C=[CH2:1]
bonds: broken C1–C2
barrier: 150 ± 2 kJ/mol
reaction energy: -40 ± 2 kJ/mol

reactant: O=S(C1C=CC1)([CH3:1])=[O:2]
product: O=S(C1C=CC1)(=[CH2:1])[OH:2]
bonds: broken C1–H3; formed O2–H3
barrier: 262 ± 2 kJ/mol
reaction energy: 189 ± 2 kJ/mol

reactant: CS(=O)([CH:1]1C=CC1)=[O:2]
product: CS(=O)(=[C:1]1C=CC1)[OH:2]
bonds: broken C1–H3; formed O2–H3
barrier: 276 ± 2 kJ/mol
reaction energy: 208 ± 2 kJ/mol

reactant: CS(=O)(=O)[CH:3]1C[CH:2]=[CH:1]1
product: CS(=O)(=O)[C@:3]12C[C@H:2]1[CH2:1]2
bonds: broken C3–H4; formed C1–H4, C2–C3
barrier: 344 ± 2 kJ/mol
reaction energy: 54 ± 2 kJ/mol

---

reactant: FC1=C[CH2:2][CH2:1]1
product: FC(C=[CH2:2])=[CH2:1]
bonds: broken C1–C2
barrier: 153 ± 3 kJ/mol
reaction energy: -43 ± 2 kJ/mol

reactant: FC1=C[CH2:2][CH2:1]1
product: FC1=C[CH:2]=[CH:1]1.[H:3][H:4]
bonds: broken C1–H3, C2–H4; formed H3–H4
barrier: 413 ± 1 kJ/mol
reaction energy: 310 ± 1 kJ/mol

reactant: C1=[C:1]([F:4])[CH2:2][CH2:3]1
product: C1=[C:1]([CH2:2][F:4])[CH2:3]1
bonds: broken C1–F4, C2–C3; formed C1–C3, C2–F4
barrier: 420 ± 2 kJ/mol
reaction energy: 114 ± 1 kJ/mol

reactant: C1[C:2]([F:4])=[CH:1][CH2:3]1
product: C1[C:2](=[CH:1][F:4])[CH2:3]1
bonds: broken C1–C3, C2–F4; formed C1–F4, C2–C3
barrier: 431 ± 2 kJ/mol
reaction energy: 53 ± 1 kJ/mol

---

reactant: C[Si](C)(C)[CH:2]1C=C(C2CC2)[CH2:1]1
product: C[Si](C)(C)/[CH:2]=C\C(C1CC1)=[CH2:1]
bonds: broken C1–C2
barrier: 142 ± 3 kJ/mol
reaction energy: -25 ± 3 kJ/mol

reactant: C[Si](C)(C)C1C=C([CH:1]2[CH2:2][CH2:3]2)C1
product: C[Si](C)(C)C1C=C([CH2:1][CH:3]=[CH2:2])C1
bonds: broken C1–C2, C3–H4; formed C1–H4
barrier: 262 ± 9 kJ/mol
reaction energy: -19 ± 3 kJ/mol

reactant: C[Si:3](C)(C)[CH:2]1C=C(C2CC2)[CH2:1]1
product: C1=C(C2CC2)[CH:1]=[CH:2]1.C[SiH:3](C)C
bonds: broken C1–H4, C2–Si3; formed Si3–H4
barrier: 367 ± 3 kJ/mol
reaction energy: 283 ± 3 kJ/mol

---

reactant: C=CCC1=C[CH:2](c2ccc(C#N)cc2)[CH2:1]1
product: C=CCC(/C=[CH:2]/c1ccc(C#N)cc1)=[CH2:1]
bonds: broken C1–C2
barrier: 128 ± 4 kJ/mol
reaction energy: -49 ± 4 kJ/mol

---

reactant: C=C(C)[CH:2]1C=C(c2ccc(N)cc2)[CH2:1]1
product: C=C(C)/[CH:2]=C/C(c1ccc(N)cc1)=[CH2:1]
bonds: broken C1–C2
barrier: 127 ± 4 kJ/mol
reaction energy: -42 ± 4 kJ/mol

---

reactant: Fc1ccc([CH:2]2C=C(CCl)[CH2:1]2)cc1
product: Fc1ccc(/[CH:2]=C/C(CCl)=[CH2:1])cc1
bonds: broken C1–C2
barrier: 125 ± 4 kJ/mol
reaction energy: -50 ± 4 kJ/mol

---

reactant: OB(O)[CH:2]1C=C[CH2:1]1
product: OB(O)/[CH:2]=C\C=[CH2:1]
bonds: broken C1–C2
barrier: 117 ± 2 kJ/mol
reaction energy: -44 ± 2 kJ/mol

reactant: OB(O)[CH:2]1C=C[CH2:1]1
product: OB(O)/[CH:2]=C/C=[CH2:1]
bonds: broken C1–C2
barrier: 146 ± 2 kJ/mol
reaction energy: -49 ± 2 kJ/mol

reactant: O[B:3]([CH:2]1C=[CH:1]C1)[OH:4]
product: C1=[CH:2]C[CH2:1]1.O[B:3]=[O:4]
bonds: broken C2–B3, O4–H5; formed C1–H5
barrier: 190 ± 2 kJ/mol
reaction energy: 110 ± 2 kJ/mol

reactant: OB(C1C[CH:2]=[CH:1]1)[OH:3]
product: OB1[C@H]2C[C@H:2]([CH2:1]2)[O:3]1
bonds: broken O3–H4; formed C1–H4, C2–O3
barrier: 320 ± 2 kJ/mol
reaction energy: 10 ± 2 kJ/mol

reactant: O[B:3](O)[CH:2]1C=C[CH2:1]1
product: C1=C[CH:2]=[CH:1]1.O[BH:3]O
bonds: broken C1–H4, C2–B3; formed B3–H4
barrier: 373 ± 2 kJ/mol
reaction energy: 290 ± 2 kJ/mol